Calculated relative energies of isomers, kcal/mol (gas phase, electronic energies; best shapes found; ±0.6 kcal/mol)

| isomer | energy |
|---|---|
| C=C=C1NC(S)=NC1N | 0.0 |
| C=CC1=N[C@H]2SN2[C@H]1N | 2.8 |
| C=C=C1N=CN(S)C1N | 12.8 |
| C=C=C1N[C@H]2SN2[C@H]1N | 22.7 |
| C=C=C(C=N)NC1NS1 | 34.1 |
| CC#CNC1SN1C=N | 38.5 |

---

| isomer | energy |
|---|---|
| CC1=CC[C@H](O)[C@H]1Cl | 0.0 |
| CC1=C[C@H](O)C[C@H]1Cl | 0.4 |
| C/C(=C/C=O)C(C)Cl | 7.6 |
| C[C@H]1[C@@H]2O[C@@H]2C[C@H]1Cl | 16.2 |